Calculated relative energies of isomers, kcal/mol (gas phase, no zero-point energy; best shapes found; machine-learned potential, ±0.6 kcal/mol)

CCBC1=CC(=O)CS1 < BC1=CC(=O)CSC1C < BC1=C(C)SCC(O)=C1 < BC1=CC(O)=CSC1C < C[C@@H]1SCC(=O)[C@H]2B[C@@H]12 < C[C@@H]1SCC(=O)[C@@H]2B[C@H]12 < B[C@@H]1C(=O)CS[C@H]2C[C@H]21 < B=C1C=C(O)CSC1C
0.0, 14.9, 15.5, 18.8, 29.3, 30.2, 30.7, 42.4